Lowest calculated barriers found (electronic energies, gas phase; relative to separate molecules)

reactant: O=C/C=C\c1ccc(C(F)(F)F)cc1.[SiH4]
product: O=CC([SiH3])/C=C1/C=CC(C(F)(F)F)=CC1
barrier: 40.2 ± 1.1 kcal/mol
reaction energy: -3.4 ± 1.1 kcal/mol

reactant: O=C/C=C/c1ccc(C(F)(F)F)cc1.[SiH4]
product: O/C=C\C([SiH3])c1ccc(C(F)(F)F)cc1
barrier: 37.4 ± 1.1 kcal/mol
reaction energy: -16.8 ± 1.1 kcal/mol

reactant: O=C/C=C/c1ccc(C(F)(F)F)cc1.[SiH4]
product: O=C/C=C/C1=CCC(C(F)(F)F)=CC1[SiH3]
barrier: 46.5 ± 1.1 kcal/mol
reaction energy: -0.4 ± 1.1 kcal/mol

reactant: O=C/C=C/c1ccc(C(F)(F)F)cc1.[SiH4]
product: O=C/C=C/C1([SiH3])C=CC(C(F)(F)F)=CC1
barrier: 72.7 ± 1.2 kcal/mol
reaction energy: 6.3 ± 1.1 kcal/mol

reactant: C=CC=O.[SiH4]
product: C/C=C\O[SiH3]
barrier: 27.6 ± 0.4 kcal/mol
reaction energy: -42.8 ± 0.3 kcal/mol

reactant: C=CC=O.[SiH4]
product: C=CCO[SiH3]
barrier: 37.9 ± 0.4 kcal/mol
reaction energy: -37.8 ± 0.3 kcal/mol

reactant: C=CC=O.[SiH4]
product: O/C=C\C[SiH3]
barrier: 38.1 ± 0.4 kcal/mol
reaction energy: -21.5 ± 0.4 kcal/mol

reactant: C=CC=O.[SiH4]
product: CC([SiH3])C=O
barrier: 44.5 ± 0.4 kcal/mol
reaction energy: -30.0 ± 0.3 kcal/mol

reactant: C=CC=O.[SiH4]
product: [SiH3]OC1CC1
barrier: 52.4 ± 0.3 kcal/mol
reaction energy: -32.0 ± 0.3 kcal/mol

reactant: C=CC=O.[SiH4]
product: C/C=C/O[SiH3]
barrier: 57.6 ± 0.3 kcal/mol
reaction energy: -42.9 ± 0.3 kcal/mol